Calculated reaction path (gas phase, electronic energies; from a machine-learned potential, ±6 kJ/mol)

S=C(Cl)C1(Br)CC1 → ClC1=C(Br)CCS1 ([1,3] shift of a group)

Reactant (Å):
S -0.25 -1.53 2.00
C -0.99 -1.03 0.65
Cl -2.63 -1.48 0.32
C -0.36 -0.12 -0.34
Br -1.22 0.10 -2.04
C 0.33 1.12 0.21
C 1.14 0.01 -0.36
H 0.20 2.02 -0.37
H 0.30 1.22 1.28
H 1.58 0.15 -1.34
H 1.67 -0.63 0.33

Transition state (Å), 179 kJ/mol above it:
S -0.09 -1.76 1.56
C -1.06 -1.08 0.39
Cl -2.65 -1.72 0.16
C -0.73 0.05 -0.37
Br -1.61 0.47 -1.97
C 0.31 1.03 0.11
C 1.42 0.10 0.03
H 0.37 1.86 -0.60
H 0.11 1.40 1.11
H 1.70 -0.29 -0.94
H 1.99 -0.22 0.89

Product (Å), at -90 kJ/mol:
S 0.08 -1.48 1.24
C -1.15 -0.97 0.09
Cl -2.54 -1.93 -0.09
C -0.89 0.19 -0.53
Br -2.05 1.02 -1.73
C 0.37 0.87 -0.07
C 1.23 -0.24 0.54
H 0.89 1.36 -0.89
H 0.11 1.63 0.67
H 1.82 -0.73 -0.22
H 1.88 0.12 1.33

Bond lengths, start to saddle to product (Å; atoms in order): C4–C7 1.51, 2.19, 2.41; S1–C7 3.15, 2.85, 1.83


C=NC(=S)C(=C)ON → C=NC(=[SH+])C(=C)O[NH-] ([1,5] hydrogen shift)

Reactant (Å):
C 2.69 -0.30 0.06
N 1.59 -0.15 -0.55
C 0.41 -0.62 0.03
S 0.23 -2.18 0.48
C -0.65 0.40 0.14
C -0.47 1.67 -0.24
O -1.82 0.06 0.77
N -2.66 -0.80 -0.02
H 3.60 0.02 -0.42
H 2.74 -0.75 1.05
H 0.46 1.99 -0.68
H -1.26 2.39 -0.09
H -2.69 -0.38 -0.94
H -2.14 -1.67 -0.10

Transition state (Å), 205 kJ/mol above it:
C 2.50 -0.67 -0.49
N 1.45 0.08 -0.51
C 0.31 -0.30 0.14
S 0.03 -1.89 0.75
C -0.74 0.69 0.25
C -0.57 2.01 0.13
O -2.02 0.24 0.58
N -2.45 -0.90 -0.07
H 3.36 -0.35 -1.06
H 2.56 -1.61 0.06
H 0.41 2.41 -0.07
H -1.42 2.67 0.23
H -1.99 -0.87 -0.99
H -1.39 -1.82 0.55

Product (Å), at 172 kJ/mol:
C 2.65 -0.67 -0.09
N 1.59 0.07 -0.17
C 0.39 -0.39 0.24
S 0.21 -2.00 0.91
C -0.72 0.51 0.11
C -0.68 1.75 -0.40
O -1.94 0.04 0.61
N -2.88 -0.27 -0.34
H 3.59 -0.25 -0.45
H 2.65 -1.68 0.31
H 0.25 2.15 -0.78
H -1.57 2.36 -0.41
H -2.41 -0.08 -1.23
H -1.09 -1.87 1.19

Bond lengths, start to saddle to product (Å; atoms in order): N8–H14 1.02, 1.54, 2.84; S4–H14 2.50, 1.44, 1.34


N[C@@H](CO)[C@@H](C=O)CF → N[C@H]1CO[C@@H](O)[C@H]1CF

Reactant (Å):
N 1.82 0.64 -0.95
C 0.83 0.53 0.11
C -0.31 1.55 -0.00
O -1.15 1.51 1.14
C 0.31 -0.91 0.19
C -0.26 -1.20 1.56
O -1.35 -1.69 1.74
C -0.71 -1.30 -0.87
F -0.22 -1.00 -2.14
H 1.40 0.48 -1.86
H 2.23 1.57 -0.96
H 1.34 0.74 1.05
H 0.12 2.55 -0.03
H -0.87 1.40 -0.93
H -1.86 0.88 0.99
H 1.20 -1.55 0.09
H 0.39 -0.93 2.40
H -0.91 -2.37 -0.83
H -1.65 -0.77 -0.74

Transition state (Å), 160 kJ/mol above it:
N 0.98 1.76 0.91
C -0.18 1.01 0.48
C -0.55 1.05 -1.00
O -1.60 0.08 -1.10
C -0.10 -0.50 0.78
C -1.31 -1.08 0.05
O -1.14 -2.03 -0.84
C 1.16 -1.19 0.30
F 2.24 -0.78 1.06
H 1.84 1.37 0.58
H 0.92 2.73 0.62
H -1.04 1.40 1.03
H -0.93 2.02 -1.31
H 0.30 0.77 -1.63
H -1.33 -0.94 -1.58
H -0.20 -0.67 1.86
H -2.24 -1.09 0.63
H 1.06 -2.27 0.40
H 1.38 -0.97 -0.74

Product (Å), at -18 kJ/mol:
N 1.05 1.78 0.96
C -0.15 1.08 0.54
C -0.59 1.18 -0.91
O -1.62 0.21 -1.01
C -0.12 -0.45 0.72
C -1.30 -0.88 -0.17
O -0.94 -2.01 -0.92
C 1.17 -1.11 0.27
F 2.20 -0.78 1.16
H 1.89 1.36 0.59
H 1.01 2.74 0.67
H -0.98 1.46 1.14
H -1.01 2.15 -1.17
H 0.24 0.96 -1.60
H -1.67 -2.21 -1.51
H -0.29 -0.73 1.76
H -2.20 -1.10 0.41
H 1.08 -2.19 0.26
H 1.49 -0.78 -0.72

Changing bonds at start, saddle and product (Å; atoms numbered as listed): O4–H15 0.96, 1.16, 2.46; O4–C6 2.88, 1.67, 1.42; O7–H15 2.72, 1.33, 0.96